Calculated reactions (electronic energies, gas phase; ±0.03 eV)

C[CH:1]([O:2][F:3])[Si:4](C)(C)CN>>C[CH:1]=[O:2].C[Si:4](C)(CN)[F:3]
broken C1–Si4, O2–F3; formed F3–Si4
barrier 0.34 eV